Calculated barriers (gas phase, no zero-point energy; relative to separate molecules; closed-shell steps only; from a machine-learned potential)

Reactions of OC1(Cl)OCO1

| product | barrier (kJ/mol) |
|---|---|
| Cl.O=C1OCO1 | 80 ± 2 |
| C=O.O=C(O)Cl | 143 ± 2 |
| O=C(O)OCCl | 235 ± 2 |
| ClC1=[O+][CH-]O1.O | 339 ± 2 |


Reactions of NC(N)(S)C(S)Cl

| product | barrier (kJ/mol) |
|---|---|
| NC(=[NH2+])C([S-])Cl.S | 89 ± 2 |
| N[C@@]([NH3+])([S-])[C@H](S)Cl | 126 ± 2 |
| N[C@@]([NH3+])([S-])[C@@H](S)Cl | 140 ± 2 |
| Cl.NC(=S)C(N)S | 177 ± 2 |
| Cl.NC(N)(S)C=S | 191 ± 2 |
| NC(N)S.S=CCl | 320 ± 2 |


Reactions of C=C=C1CC1=N.O=C/C(S)=N\O

| product | barrier (kJ/mol) |
|---|---|
| C#C[C@@]1([C@@H](O)/C(S)=N\O)CC1=N | 99 ± 4 |


Reactions of CC1=C(Cl)C1=S

| product | barrier (kJ/mol) |
|---|---|
| CC#CC(=S)Cl | 166 ± 2 |
| C=C1C(S)=C1Cl | 231 ± 2 |
| CC1=C(Cl)[C]S1 | 286 ± 9 |
| CC1=C2SC12Cl | 293 ± 9 |


Reactions of C[C@@H]1OC2=CCN(C)[C@@]1(O)C2

| product | barrier (kJ/mol) |
|---|---|
| C=CC(=C)OC(C)/C(O)=N/C | 145 ± 4 |
| CCOC1=CCN(C)C(=O)C1 | 168 ± 3 |
| C[C@H](O)[C@]1(O)C=C=CCN1C | 322 ± 3 |


Reactions of CC(C)=C(O)P(C)C

| product | barrier (kJ/mol) |
|---|---|
| C.C=C(C)/C(O)=P/C | 316 ± 2 |
| C.C=C(C)/C(O)=P\C | 334 ± 2 |
| C.CC(=C=O)P(C)C | 353 ± 2 |


Reactions of CC1=C=CPNC1

| product | barrier (kJ/mol) |
|---|---|
| C#CC(=C)C.N=P | 138 ± 2 |
| C=N.CC#CC=P | 162 ± 2 |
| CC1=[C-]C=P[NH2+]C1 | 217 ± 2 |
| CC1=CC=PNC1 | 242 ± 2 |


Reactions of C/N=C(/NC)C(=O)S

| product | barrier (kJ/mol) |
|---|---|
| C/N=C(/NC)C(O)=S | 133 ± 2 |
| C=N/C(NC)=C(\O)S | 195 ± 2 |
| C=N/C(=N\C)C(O)S | 231 ± 2 |
| C=NC(=C=O)NC.S | 296 ± 2 |